Easiest reactions found, calculated (gas phase, electronic energies; products apart; closed-shell steps only; from a machine-learned potential, ±2 kJ/mol)

reaction, reaction energy, barrier (kJ/mol)
CSNCC(C)C#N -> C=S.CC(C#N)CN | 72 | 233
CSNCC(C)C#N -> CSN1CC(C)C1=N | 43 | 381
CSNCC(C)C#N -> CSNCC(C)=C=N | 110 | 386
CSNCC(C)C#N -> CSNCC1CC1=N | 167 | 480